Isomers, calculated energies in kcal/mol (gas phase, electronic energies; best shapes found; machine-learned potential, ±0.6 kcal/mol)

C/C(S)=C1\CCCC1Br < CC(=S)[C@@H]1CCC[C@H]1Br < C=C[C@@H](Br)C(=C)[C@H](C)S
0, 1, 24

N=C=CC1=CCSC1 < NC#CC1=CCSC1 < N=C=C=C1CCSC1 < C=C(C#CN)CC=S
0, 12, 17, 31

C/C=C1/C(C)BN1C < CNC1=C(C)BC1C < C/N=C1/[C@H](C)B[C@@H]1C < BC(C)/C(C=C)=N\C < C/C=B/C(C)/C=N/C
0, 19, 33, 34, 42

C/N=C(\F)NC=O < CN1OC(F)C1=N < CN1O[C]NC1F < CN(O)C1(F)C=N1 < CN1O[C@@H]2N[C@@]21F
0, 63, 64, 85, 92